Computed reactions and their energies (gas phase, no zero-point energy; products apart; machine-learned potential, ±0.6 kcal/mol)

CC[CH:2](C(S)=[CH2:1])[CH2:3][NH2:4] → CC/[CH:2]=C(\S)[CH3:1].[CH2:3]=[NH:4] (fragmentation): broken C2–C3, N4–H5; formed C1–H5; reaction energy +19.6 kcal/mol

CCC(CN)C(=[CH2:1])[SH:2] → CCC(CN)C([CH3:1])=[S:2] ([1,3] hydrogen shift): broken S2–H3; formed C1–H3; reaction energy -5.8 kcal/mol

C=[C:1]([SH:2])[CH:3](CC)CN → C=[C:1]=[S:2].CC[CH2:3]CN (fragmentation): broken C1–C3, S2–H4; formed C3–H4; reaction energy +25.1 kcal/mol

C=C(S)[CH:1](CC)[CH2:2][NH2:3] → C=C(S)[CH2:1]CC.[CH2:2]=[NH:3] (fragmentation): broken C1–C2, N3–H4; formed C1–H4; reaction energy +21.7 kcal/mol

C=C[C@@]([C@](C)(F)CC)([NH2:1])[SH:2] → C=C[C@@]([C@](C)(F)CC)([NH3+:1])[S-:2] ([1,3] hydrogen shift): broken S2–H3; formed N1–H3; reaction energy +16.6 kcal/mol

CC[C@@](C)(F)[C@@](N)([CH:2]=[CH2:1])[SH:3] → CC[C@@](C)(F)[C@@]1(N)[C@H:2]([CH3:1])[S:3]1 (rearrangement): broken S3–H4; formed C1–H4, C2–S3; reaction energy -9.1 kcal/mol

C=C[C@@](N)(S)[C@:1](CC)([CH3:2])[F:3] → C=CC(N)(S)[C:1](CC)=[CH2:2].[FH:3] (loss of hydrogen fluoride): broken C1–F3, C2–H4; formed F3–H4; reaction energy +17.4 kcal/mol

C[C@:3](F)([C@:2](N)(S)C=[CH2:1])[CH2:4]C → C/[C:3](F)=[CH:4]/C.N/[C:2](S)=C/[CH3:1] (fragmentation): broken C2–C3, C4–H5; formed C1–H5; reaction energy +16.8 kcal/mol

CC[C@@](F)([C@](N)(S)[CH:2]=[CH2:1])[CH3:3] → CC[C@@]1(F)[C@](N)(S)[C@@H:2]([CH3:1])[CH2:3]1 (rearrangement): broken C3–H4; formed C1–H4, C2–C3; reaction energy -3.5 kcal/mol

C[CH2:2]/C=N\C(F)=[CH2:1] → C/[CH:2]=C/N=C(/F)[CH3:1] ([1,5] hydrogen shift): broken C2–H3; formed C1–H3; reaction energy -10.5 kcal/mol

C=[C:1](/N=C\[CH2:3]C)[F:2] → C=[C:1]=N/C=[CH:3]/C.[FH:2] (loss of hydrogen fluoride): broken C1–F2, C3–H4; formed F2–H4; reaction energy +18.1 kcal/mol